Substituent effects on [R]CN=C=N with phosphine (addition), calculated (electronic energies, gas phase; relative to separate molecules; closed-shell steps only; lowest routes found; ±0.6 kcal/mol)

R = trifluoromethoxy: N=C=NCOC(F)(F)F.P → N=C(P)NCOC(F)(F)F

barrier, reaction energy (kcal/mol)
- allyl  49.5  -22.3
- propargyl  49.6  -23.0
- methyl  51.2  -21.6
- trifluoromethoxy  51.9  -23.2
- H  52.8  -21.8
- vinyl  52.9  -21.8
- methoxy  55.1  -22.2
- trifluoromethyl  56.0  -22.8
- methoxycarbonyl  56.3  -23.7
- fluoro  56.5  -23.3
- carboxy  56.5  -23.8